[3,3] sigmatropic shift, calculated (electronic energies, gas phase; closed-shell steps only; machine-learned potential)

reaction energy in kcal/mol
- C=C1CCC=C(N=S)P1C → C/P=C1\CCC=C=NSC1: 11 ± 2
- CC(=O)OCN=C=N → C=NC(=N)OC(C)=O: 5 ± 1
- C=CP1CC1=O → C=C1OCC=P1: -17 ± 1
- CC(=O)NCN=C=N → C=NC(=N)OC(C)=N: 18 ± 1
- N=C=NCc1ccco1 → C=C1OC=CC1NC#N: 11 ± 1
- C=C=C1CNN1C=C → C1#CCN/N=C/CC1: -16 ± 1
- C=CCN=C=N → C=CCNC#N: -4 ± 1
- N#CCCN=C=N → C=C=NC(=N)N=C: 33 ± 1
- C#CCCN=C=N → C=C=CC(=N)N=C: 3 ± 1
- C=C=NC/C(C)=N/O → C=C(C)N(O)CC#N: -10 ± 1
- C[C@@H]1C=CO[C@@]1(N)C#N → C[C@H]1C(N)=C=N[C@H]1C=O: 57 ± 1
- N=C=NCc1ccc(F)cc1 → C=C1C=CC(F)=CC1NC#N: 25 ± 1